Loss of hydrogen fluoride, calculated barrier (gas phase, no zero-point energy; closed-shell steps only; ±0.6 kcal/mol)

(barrier; kcal/mol)
C#C[C@@]1(OC)[C@H](CC)[C@]1(F)S>>C#C[C@]1(OC)C(=S)[C@H]1CC.F  51
CCC(=O)CC(C)F>>C/C=C/C(=O)CC.F  57
CC[C@@H](C)[C@@H](F)CC>>C/C=C/C(C)CC.F  59
C[C@@H](CCl)[C@@](C)(F)CO>>C/C(CO)=C(\C)CCl.F  63
CCC(F)=C=C(F)Br>>C/C=C(\F)C#CBr.F  66
CC(O)/C(C=N)=C/CF>>C=C/C(C=N)=C(\C)O.F  77